Loss of formaldehyde, calculated reaction energy (electronic energies, gas phase; products apart; closed-shell steps only; ±0.02 eV)

reaction energy in eV
C/C=C(/C=C(/C)O)OC | C=O.CC=C=CC(C)O | 1.53
O=N[C@@](O)(Br)[C@@H](O)CO | C=O.O=NC(O)(Br)CO | 1.01
NOC(O)(F)COCCl | C=O.NOC(O)(F)CCl | 0.57
C=COC(/C=C/COC)OC | C=CCC(OC)OC=C.C=O | 0.36
COC/C=C/NN | C=CCNN.C=O | 0.65